Isomers, calculated energies in kJ/mol (gas phase, electronic energies; best shapes found)

| isomer | energy |
|---|---|
| NS(=O)(=O)CC(F)(F)F | 0 |
| NS(=O)(=O)C(F)(F)CF | 84 ± 3 |
| N=S(=O)(O)CC(F)(F)F | 104 ± 3 |
| [NH3+]S(=O)([O-])=CC(F)(F)F | 139 ± 3 |
| NS(=O)(O)=CC(F)(F)F | 181 ± 3 |

---

| isomer | energy |
|---|---|
| CC(C)=C(C=S)CP(O)F | 0 |
| CC(C)=C1CPOC1(F)S | 107 ± 3 |
| CC(C)C1(C(F)=S)CP1O | 116 ± 3 |
| CC(C)=C(CPO)C(F)=S | 135 ± 3 |
| CC(C)=C(CP=[OH+])C(F)[S-] | 294 ± 9 |

---

| isomer | energy |
|---|---|
| C[C@]12C[C@H](C[C@H]1N)C(=N)S2 | 0 |
| CC1=C(N)CC(C)C(=N)S1 | 27 ± 3 |
| C/C(S)=C(\N)CC(C)C#N | 44 ± 3 |
| CCC/C(N)=C(/C)SC#N | 66 ± 3 |
| C=C=C(N)CC(C)C(=N)S | 178 ± 3 |
| CC1=[S+]C([NH-])=C(C)CC1N | 263 ± 9 |

---

| isomer | energy |
|---|---|
| C=CC1=C(C)[B-](=[NH2+])CS1 | 0 |
| C=C1C=C(C)B(N)CS1 | 6 ± 3 |
| CC1=CC=CSC[B-]1=[NH2+] | 18 ± 3 |
| CC1=C2CC2SCB1N | 124 ± 3 |
| CB(N)/C(C)=C1/CC1=S | 169 ± 3 |
| C=C1C=[S+]C[B-](N)=C1C | 194 ± 9 |
| CSC1C/C1=C(\C)B=N | 228 ± 3 |
| CC(B(N)C=S)C1=CC1 | 254 ± 3 |